Easiest reactions found, calculated (gas phase, electronic energies; reactants and products apart; closed-shell steps only; machine-learned potential)

C/C=C1/CC1=N.C=C(S)N(C)O
* CCC1(CC(=S)N(C)O)CC1=N, ΔE -223 ± 4 kJ/mol, activation energy 56 ± 4 kJ/mol  (addition)
* C[C@@H]1C[C@@](S)(N(C)O)NC2=C1C2, ΔE -88 ± 4 kJ/mol, activation energy 125 ± 4 kJ/mol  ([4+2] cycloaddition)
* C=C[C@@]1([C@@](C)(S)N(C)O)CC1=N, ΔE -131 ± 4 kJ/mol, activation energy 146 ± 4 kJ/mol  (addition)
* C=C(S)N(C)O[C@@H](C)[C@H]1CC1=N, ΔE -117 ± 4 kJ/mol, activation energy 197 ± 4 kJ/mol  (addition)

OCN/C=C/F
* C=O.N=CCF, ΔE 58 ± 2 kJ/mol, activation energy 158 ± 2 kJ/mol  (loss of formaldehyde)
* C=O.N/C=C/F, ΔE 75 ± 2 kJ/mol, activation energy 195 ± 2 kJ/mol  (loss of formaldehyde)
* C=N/C=C/F.O, ΔE 43 ± 2 kJ/mol, activation energy 249 ± 2 kJ/mol  (loss of water)

COC(OC)C(C)(N)C(C)=O
* COC(OC)[C@@]1(C)N[C@]1(C)O, ΔE 96 ± 3 kJ/mol, activation energy 270 ± 3 kJ/mol
* CC(=O)C(C)(N)C=O.COC, ΔE 59 ± 3 kJ/mol, activation energy 321 ± 3 kJ/mol
* C=C(C(C)=O)C(OC)OC.N, ΔE 81 ± 3 kJ/mol, activation energy 353 ± 3 kJ/mol  (loss of ammonia)
* C=C(N)C(OC)OC.CC=O, ΔE 118 ± 3 kJ/mol, activation energy 365 ± 3 kJ/mol  (loss of acetaldehyde)
* C.COC(=O)C(C)(N)C(C)=O, ΔE -69 ± 3 kJ/mol, activation energy 430 ± 3 kJ/mol  (loss of methane)
* COC(OC)C(C)NC(C)=O, ΔE -53 ± 3 kJ/mol, activation energy 433 ± 3 kJ/mol
* CC(=N)C(C)=O.COCOC, ΔE 85 ± 3 kJ/mol, activation energy 452 ± 3 kJ/mol

CCNO[C@@H]1C[C@@H]1O
* CCN.O=CCC=O, ΔE -178 ± 2 kJ/mol, activation energy 122 ± 2 kJ/mol